Calculated barriers (electronic energies, gas phase; closed-shell steps only; ±0.4 kcal/mol)

C/N=C(\CO)CC(C)C
  CN/C(=C\C(C)C)CO   barrier 65.5 kcal/mol
  C=NC(=C)CC(C)C.O   barrier 81.9 kcal/mol
  C/N=C/CC(C)C.C=O   barrier 90.4 kcal/mol

---

C/N=C(/C)Br
  Br.CC1=NC1   barrier 66.5 kcal/mol
  C=C(Br)NC   barrier 71.1 kcal/mol

---

CCC/C=N/C
  C=C.C=CNC   barrier 59.2 kcal/mol
  CC/C=C/NC   barrier 68.6 kcal/mol
  [CH2-]/[NH+]=C/CCC   barrier 74.9 kcal/mol
  C=CC.[CH]NC   barrier 79.3 kcal/mol
  C=N/C=C/CC.[H][H]   barrier 88.7 kcal/mol
  CNC1CCC1   barrier 98.9 kcal/mol